Easiest reactions found, calculated (gas phase, no zero-point energy; products apart; closed-shell steps only; from a machine-learned potential, ±3 kJ/mol)

Reactant: BO[C@@](Cl)(Br)[C@H](C)F
Product: BCl.CC(F)C(=O)Br
Barrier: 88 kJ/mol
Reaction energy: 35 kJ/mol

Reactant: BO[C@@](Cl)(Br)[C@H](C)F
Product: BBr.CC(F)C(=O)Cl
Barrier: 88 kJ/mol
Reaction energy: 49 kJ/mol

Reactant: BO[C@@](Cl)(Br)[C@H](C)F
Product: F[C@H]1CBO[C@@]1(Cl)Br.[H][H]
Barrier: 182 kJ/mol
Reaction energy: 39 kJ/mol

Reactant: BO[C@@](Cl)(Br)[C@H](C)F
Product: BOC(Cl)(Br)C=C.F
Barrier: 278 kJ/mol
Reaction energy: 64 kJ/mol

Reactant: CCNC/N=N/C
Product: CCN/C=N/NC
Barrier: 265 kJ/mol
Reaction energy: -24 kJ/mol

Reactant: CCNC/N=N/C
Product: C=NNCNCC
Barrier: 289 kJ/mol
Reaction energy: 5 kJ/mol

Reactant: CCNC/N=N/C
Product: C/N=N/CN.C=C
Barrier: 310 kJ/mol
Reaction energy: 84 kJ/mol

Reactant: CCC(N)/C=N\CCN
Product: CC/C=C\N=C\CN.N
Barrier: 243 kJ/mol
Reaction energy: 35 kJ/mol

Reactant: CCC(N)/C=N\CCN
Product: C=C.N/C=C\NCCN
Barrier: 276 kJ/mol
Reaction energy: 106 kJ/mol

Reactant: CC[C@@]1(CO)C[C@@H](C)O1
Product: C=C(CC)CO.CC=O
Barrier: 266 kJ/mol
Reaction energy: 55 kJ/mol

Reactant: CC[C@@]1(CO)C[C@@H](C)O1
Product: CC[C@@]1(CO)[CH-][C@@H](C)[OH+]1
Barrier: 400 kJ/mol
Reaction energy: 372 kJ/mol

Reactant: CC[C@@]1(CO)C[C@@H](C)O1
Product: C=O.CC[C@H]1C[C@@H](C)O1
Barrier: 402 kJ/mol
Reaction energy: 102 kJ/mol

Reactant: COC(C)(O)NOCN
Product: CC(=O)NOCN.CO
Barrier: 165 kJ/mol
Reaction energy: 21 kJ/mol

Reactant: COC(C)(O)NOCN
Product: COC(C)=O.NCON
Barrier: 179 kJ/mol
Reaction energy: -3 kJ/mol

Reactant: COC(C)(O)NOCN
Product: COC(C)(O)NO.[CH]N
Barrier: 215 kJ/mol
Reaction energy: 243 kJ/mol

Reactant: COC(C)(O)NOCN
Product: CO/C(C)=N\OCN.O
Barrier: 228 kJ/mol
Reaction energy: 32 kJ/mol

Reactant: COC(C)(O)NOCN
Product: C=N.COC(C)(O)NO
Barrier: 266 kJ/mol
Reaction energy: 93 kJ/mol

Reactant: COC(C)(O)NOCN
Product: C.COC(=O)NOCN
Barrier: 335 kJ/mol
Reaction energy: -26 kJ/mol

Reactant: COC1=CCN=C1N
Product: COC1=C(N)N=CC1
Barrier: 169 kJ/mol
Reaction energy: 56 kJ/mol

Reactant: COC1=CCN=C1N
Product: COC1=CCNC1=N
Barrier: 250 kJ/mol
Reaction energy: 13 kJ/mol

Reactant: COC1=CCN=C1N
Product: CO/C=C/CN=C=N
Barrier: 437 kJ/mol
Reaction energy: 107 kJ/mol

Reactant: C=NCC(C)(C)/C=C(/Cl)Br
Product: C=NCC(Cl)(Br)C=C(C)C
Barrier: 145 kJ/mol
Reaction energy: -10 kJ/mol

Reactant: C=NCC(C)(C)/C=C(/Cl)Br
Product: C=C(C)/C=C(/Cl)Br.C=NC
Barrier: 237 kJ/mol
Reaction energy: 93 kJ/mol

Reactant: C=NCC(C)(C)/C=C(/Cl)Br
Product: C=NC.CC(C)=C=C(Cl)Br
Barrier: 261 kJ/mol
Reaction energy: 142 kJ/mol

Reactant: C=CON1COC(Br)C1
Product: BrC1C=NCO1.CC=O
Barrier: 99 kJ/mol
Reaction energy: -142 kJ/mol

Reactant: C=CON1COC(Br)C1
Product: BrC1CN=CO1.CC=O
Barrier: 108 kJ/mol
Reaction energy: -163 kJ/mol

Reactant: C=CON1COC(Br)C1
Product: Br.C=CON1C=COC1
Barrier: 210 kJ/mol
Reaction energy: 89 kJ/mol